[1,6] hydrogen shift, calculated barrier and reaction energy (electronic energies, gas phase; closed-shell steps only; machine-learned potential, ±3 kJ/mol)

barrier, reaction energy in kJ/mol
C=CC(=N)C(C)/N=C(/C)S>>C=CC(=[NH2+])C(C)/N=C(/C)[S-]  42  32
C=CN1CN(C)C/C1=C/O>>C/C=[N+]1/CN(C)C/C1=C/[O-]  69  23
C=C(N)O/C=C/O>>CC(=[NH2+])O/C=C/[O-]  224  70
C=CC(=C=NC)C(Cl)OC>>C=N[C]/C(=C\C)C(Cl)OC  257  85